Calculated reaction path (electronic energies, gas phase; from a machine-learned potential, ±0.6 kcal/mol)

CCC1=NCC1(C)N → C=N/C(CC)=C(\C)N (ring opening)

Reactant (Å):
C -2.179 1.025 1.611
C -0.722 1.010 1.174
C -0.425 -0.069 0.196
N -1.232 -0.937 -0.314
C -0.119 -1.555 -1.101
C 0.845 -0.470 -0.525
C 1.343 0.540 -1.537
N 1.935 -0.859 0.348
H -2.836 1.147 0.754
H -2.360 1.840 2.310
H -2.446 0.087 2.095
H -0.443 1.963 0.715
H -0.052 0.889 2.028
H 0.095 -2.573 -0.776
H -0.297 -1.539 -2.177
H 2.112 0.094 -2.171
H 1.776 1.402 -1.029
H 0.531 0.879 -2.178
H 2.736 -1.157 -0.195
H 1.664 -1.636 0.937

Transition state (Å), 31.4 kcal/mol above it:
C -2.095 0.915 1.642
C -0.609 0.674 1.424
C -0.337 -0.087 0.164
N -1.238 -0.777 -0.504
C -0.462 -1.715 -1.141
C 0.951 -0.210 -0.473
C 1.176 0.383 -1.842
N 2.085 -0.113 0.328
H -2.521 1.477 0.813
H -2.261 1.474 2.561
H -2.632 -0.028 1.702
H -0.055 1.615 1.400
H -0.203 0.114 2.273
H 0.097 -2.412 -0.532
H -0.769 -2.079 -2.118
H 1.878 -0.214 -2.426
H 1.605 1.384 -1.728
H 0.244 0.458 -2.391
H 2.970 -0.105 -0.150
H 2.098 -0.677 1.160

Product (Å), at 0.7 kcal/mol:
C -2.032 0.509 1.745
C -0.539 0.314 1.513
C -0.178 -0.019 0.086
N -1.230 -0.531 -0.703
C -1.020 -1.579 -1.393
C 1.048 0.258 -0.409
C 1.462 0.157 -1.846
N 2.028 0.860 0.404
H -2.424 1.292 1.097
H -2.214 0.791 2.780
H -2.589 -0.400 1.531
H -0.011 1.224 1.805
H -0.177 -0.481 2.176
H -0.076 -2.127 -1.365
H -1.813 -1.954 -2.031
H 2.148 -0.676 -2.012
H 1.982 1.075 -2.125
H 0.608 0.035 -2.505
H 2.960 0.740 0.044
H 1.990 0.591 1.374

Bond lengths, start to saddle to product (Å; atoms in order): C5-C6 1.56, 2.17, 2.94